Lowest calculated barriers found (gas phase, no zero-point energy; relative to separate molecules; ±1 kcal/mol)

Reactions of Nc1ccccc1.OCCCN=C=S
  OCCC/N=C(/S)Nc1ccccc1   barrier 39.6 kcal/mol   ΔE -2.2 kcal/mol
  N=C1C=CC=CC1S/C=N\CCCO   barrier 58.5 kcal/mol   ΔE +25.9 kcal/mol
  N[C@@H]1C=C[C@@H]([C@H](CCO)N=C=S)C=C1   barrier 80.8 kcal/mol   ΔE +14.5 kcal/mol